Ring closure (ring of 4), calculated (gas phase, no zero-point energy; closed-shell steps only; machine-learned potential)

(reaction energy, barrier; kcal/mol)
- CC/C=C(\N=O)C(C)=O → CCC1ON=C1C(C)=O: -7.5 ± 0.6, 36.2 ± 0.7
- C=C(SCC)/C(O)=C/C → CCSC1=C(O)C(C)C1: 4.4 ± 0.6, 38.2 ± 0.6
- CC/C=C(\N=O)C(C)=O → CCC1OC(C)=C1N=O: 15.3 ± 0.6, 39.5 ± 0.7
- C=C(CSC)/C(=C/P)CO → CSCC1=C(CO)C(P)C1: 4.8 ± 0.7, 40.9 ± 0.7
- CN/C(=C/CCO)N=O → CNC1=NOC1CCO: -2.6 ± 0.6, 41.2 ± 2.1
- C=C(N)/C(=C\C)N/N=C(/N)O → CC1CC(N)=C1N/N=C(/N)O: 5.7 ± 0.8, 44.3 ± 0.8
- C/C=C(C)\C=C1\CO1 → CC1=C[C@]2(CO2)[C@@H]1C: 0.2 ± 0.3, 51.4 ± 0.3
- C=C1CCBC1=O → B1CCC2=C1OC2: 24.3 ± 0.5, 54.1 ± 0.5
- CC1(Cl)CC=C1C=O → C[C@]1(Cl)C[C@H]2OC=C21: 46.2 ± 0.6, 63.9 ± 0.6
- C=C1CC=C1NC → CNC1=C2CC1C2: 78.3 ± 0.5, 88.4 ± 0.5